Isomers, calculated energies in kcal/mol (gas phase, electronic energies; best shapes found; machine-learned potential, ±0.5 kcal/mol)

| isomer | energy |
|---|---|
| C=C1BCC1 | 0 |
| BC=C1CC1 | 14 |
| B1CC12CC2 | 22 |